Computed reactant, transition state and product (gas phase, electronic energies; from a machine-learned potential, ±0.02 eV)

NNCN(F)CS → NNC[NH+](F)C[S-] ([1,3] hydrogen shift)

Start (Å)
N 0.571 -1.169 -2.270
N 1.200 -0.911 -1.019
C 0.318 -0.641 0.080
N -0.072 0.765 0.134
F -1.055 0.892 -0.921
C -0.866 1.062 1.323
S 0.187 1.167 2.781
H 0.370 -0.271 -2.689
H -0.326 -1.624 -2.123
H 1.779 -1.708 -0.805
H 0.859 -0.821 1.009
H -0.597 -1.258 0.062
H -1.613 0.290 1.531
H -1.368 2.006 1.144
H 0.920 2.194 2.340

Saddle point (Å), 1.39 eV above the start
N 0.948 -0.896 -2.156
N 1.280 -0.725 -0.788
C 0.202 -0.654 0.142
N -0.203 0.761 0.365
F -0.828 1.160 -0.881
C -1.118 0.939 1.522
S 0.216 1.250 2.699
H 0.714 0.014 -2.529
H 0.125 -1.483 -2.253
H 1.946 -1.432 -0.526
H 0.520 -1.005 1.121
H -0.703 -1.177 -0.183
H -1.725 0.053 1.696
H -1.735 1.808 1.316
H 0.666 1.356 1.035

Product (Å), 0.98 eV from the start
N 0.981 -0.994 -2.097
N 1.286 -0.680 -0.751
C 0.226 -0.642 0.190
N -0.237 0.776 0.379
F -0.881 1.115 -0.900
C -1.108 1.015 1.562
S 0.096 1.007 2.869
H 0.640 -0.157 -2.546
H 0.249 -1.694 -2.148
H 2.053 -1.250 -0.439
H 0.546 -0.949 1.183
H -0.676 -1.173 -0.123
H -1.846 0.214 1.575
H -1.592 1.973 1.384
H 0.568 1.410 0.439

Bond lengths, start to saddle to product (Å; atoms in order): S7–H15 1.34, 1.73, 2.51; N4–H15 2.81, 1.25, 1.03


C[C@@H](N)[C@@]1(Cl)C[C@H]1O → C/C(N)=C1/CC1O.Cl (loss of hydrogen chloride)

Start (Å)
C -0.584 0.955 -1.297
C -1.008 -0.096 -0.285
N -1.314 -1.326 -1.019
C 0.028 -0.442 0.766
Cl -0.650 -1.565 1.965
C 1.475 -0.673 0.441
C 1.071 0.460 1.349
O 1.154 1.783 0.913
H 0.327 0.658 -1.813
H -0.429 1.922 -0.831
H -1.372 1.047 -2.044
H -1.876 0.289 0.264
H -2.038 -1.139 -1.701
H -1.676 -2.030 -0.389
H 1.972 -1.531 0.865
H 1.763 -0.406 -0.566
H 1.242 0.322 2.408
H 2.084 2.020 0.885

Saddle point (Å), 2.64 eV above the start
C -1.113 1.364 -0.972
C -0.772 -0.050 -0.586
N -1.039 -1.045 -1.564
C 0.204 -0.302 0.370
Cl -1.184 -1.102 2.350
C 1.399 -1.108 0.611
C 1.273 0.361 1.090
O 1.885 1.400 0.399
H -0.488 1.667 -1.811
H -0.936 2.039 -0.139
H -2.157 1.436 -1.270
H -1.320 -0.291 0.481
H -1.996 -0.997 -1.884
H -0.864 -1.977 -1.212
H 1.407 -1.848 1.392
H 1.966 -1.318 -0.290
H 1.157 0.468 2.158
H 2.749 1.551 0.788

Product (Å), 0.57 eV from the start
C -1.278 1.341 -0.947
C -0.592 0.022 -0.793
N -1.040 -0.985 -1.635
C 0.398 -0.166 0.080
Cl -1.946 -1.168 2.235
C 1.489 -1.037 0.548
C 1.385 0.444 0.945
O 2.264 1.372 0.371
H -1.179 1.698 -1.972
H -0.846 2.074 -0.273
H -2.343 1.242 -0.727
H -1.152 -0.684 1.324
H -2.018 -0.943 -1.868
H -0.738 -1.913 -1.385
H 1.297 -1.779 1.314
H 2.273 -1.281 -0.158
H 1.117 0.653 1.978
H 3.079 1.356 0.876

Changing bonds at start, saddle and product (Å; atoms numbered as listed): C2–H12 1.10, 1.22, 2.30; C4–Cl5 1.78, 2.55, 3.34; Cl5–H12 2.80, 2.04, 1.30